Lowest calculated barriers found (gas phase, electronic energies; products apart; machine-learned potential)

CNN1C=CNC1
  C1=NCNC1.C=N   barrier 1.67 ± 0.02 eV, energy change -0.42 ± 0.02 eV
  C=[NH+][CH-]/C=N/NC   barrier 2.24 ± 0.09 eV, energy change +0.82 ± 0.02 eV  (ring opening)
  CNN1C[C]NC1   barrier 2.62 ± 0.02 eV, energy change +1.15 ± 0.02 eV  ([1,2] hydrogen shift)

O=C(C#CF)OC(O)Cl
  O=C(O)C#CF.O=CCl   barrier 0.84 ± 0.03 eV, energy change +0.17 ± 0.03 eV
  Cl.O=COC(=O)C#CF   barrier 1.38 ± 0.03 eV, energy change +0.32 ± 0.03 eV  (loss of hydrogen chloride)
  O=C=C=C(F)Cl.O=CO   barrier 1.39 ± 0.03 eV, energy change -0.48 ± 0.03 eV  (loss of formic acid)
  O=C(O)Cl.O=C=C=CF   barrier 1.99 ± 0.03 eV, energy change -0.57 ± 0.03 eV
  O=C=C=C(O)F.O=CCl   barrier 2.06 ± 0.03 eV, energy change -0.48 ± 0.03 eV

[N-]=[N+]=NCC(=O)NCS
  N#N.N=CC(=O)NCS   barrier 1.68 ± 0.09 eV, energy change -2.28 ± 0.03 eV  (loss of nitrogen)
  C=NC(=O)NCS.N#N   barrier 1.91 ± 0.09 eV, energy change -2.20 ± 0.03 eV  (loss of nitrogen)
  C=NC(=O)CN=[N+]=[N-].S   barrier 2.67 ± 0.03 eV, energy change +1.37 ± 0.03 eV  (loss of hydrogen sulfide)
  N=N/N=C\C(=O)NCS   barrier 2.84 ± 0.03 eV, energy change +0.66 ± 0.03 eV  ([1,4] hydrogen shift)
  C=N/N=N\C(=O)NCS   barrier 2.90 ± 0.03 eV, energy change +0.86 ± 0.03 eV  ([1,4] shift of a group)